Computed reactions, easiest found (gas phase, no zero-point energy; reactants and products apart; closed-shell steps only; machine-learned potential, ±0.03 eV)

reactant: NB1[C@@H]2C[C@@]1(O)CO2
product: C=C(O)CC1OB1N
reaction energy: -1.20 eV
barrier: 2.27 eV

reactant: NB1[C@@H]2C[C@@]1(O)CO2
product: N=BC1(O)CCOC1
reaction energy: -0.22 eV
barrier: 3.04 eV

reactant: NB1[C@@H]2C[C@@]1(O)CO2
product: NB1C=CC1(O)CO
reaction energy: -0.35 eV
barrier: 3.05 eV

reactant: NB1[C@@H]2C[C@@]1(O)CO2
product: CC1OCC(=O)B1N
reaction energy: -1.10 eV
barrier: 3.08 eV

reactant: NB1[C@@H]2C[C@@]1(O)CO2
product: NBC1CC(=O)CO1
reaction energy: -1.26 eV
barrier: 3.09 eV

reactant: NB1[C@@H]2C[C@@]1(O)CO2
product: N=B[C@@H]1C[C@@H](O)CO1
reaction energy: -0.22 eV
barrier: 3.09 eV

reactant: NB1[C@@H]2C[C@@]1(O)CO2
product: COC1CC(=O)B1N
reaction energy: -0.09 eV
barrier: 3.73 eV

* * *

reactant: O=C1N=C2SC3(NNSC=NO3)N2N1
product: [O-]C1=NN2C(=[NH+]1)SC21NNSC=NO1
reaction energy: +0.68 eV
barrier: 3.54 eV

* * *

reactant: C=C=C1OC1O.OCN=C1CC1
product: C=C=C([O-])C(O)[N+](CO)=C1CC1
reaction energy: -1.02 eV
barrier: 0.52 eV

reactant: C=C=C1OC1O.OCN=C1CC1
product: C=C[C@@]1(C2(/N=C\O)CC2)O[C@H]1O
reaction energy: -3.29 eV
barrier: 1.37 eV

* * *

reactant: C/C=C(\CN)SC1CC1
product: C1=CC1.CCC(=S)CN
reaction energy: +1.99 eV
barrier: 2.83 eV

reactant: C/C=C(\CN)SC1CC1
product: C[C@@H]1CC[C@@H]2S[C@]12CN
reaction energy: -1.43 eV
barrier: 2.93 eV

reactant: C/C=C(\CN)SC1CC1
product: CCC1(SC2CC2)CN1
reaction energy: +0.48 eV
barrier: 3.22 eV

reactant: C/C=C(\CN)SC1CC1
product: C1CC1.C=CC(=S)CN
reaction energy: +0.84 eV
barrier: 3.86 eV

* * *

reactant: C[C@@H]1CN[C@H](C)N1CO
product: C=O.C[C@H]1NC[C@@H](C)N1
reaction energy: +0.82 eV
barrier: 1.75 eV

reactant: C[C@@H]1CN[C@H](C)N1CO
product: C/C=N/CC(C)NCO
reaction energy: +0.34 eV
barrier: 2.76 eV

reactant: C[C@@H]1CN[C@H](C)N1CO
product: C=CNCC(C)NCO
reaction energy: +0.59 eV
barrier: 2.86 eV

reactant: C[C@@H]1CN[C@H](C)N1CO
product: C/C=N\CC(C)NCO
reaction energy: +0.42 eV
barrier: 2.99 eV

reactant: C[C@@H]1CN[C@H](C)N1CO
product: C=NC(C)N(CC)CO
reaction energy: +0.87 eV
barrier: 4.86 eV

* * *

reactant: C=C(S)CC.S=C=NCCCl
product: CCC(=S)C/C(S)=N/CCCl
reaction energy: -0.53 eV
barrier: 0.94 eV

reactant: C=C(S)CC.S=C=NCCCl
product: CCC(=S)CC(=S)NCCCl
reaction energy: -1.03 eV
barrier: 1.01 eV

reactant: C=C(S)CC.S=C=NCCCl
product: CCC(=S)C/C(S)=N\CCCl
reaction energy: -0.31 eV
barrier: 1.43 eV

reactant: C=C(S)CC.S=C=NCCCl
product: CCC(C)(S)C(=S)/N=C/CCl
reaction energy: -0.42 eV
barrier: 1.85 eV